Computed reactions and their energies (gas phase, electronic energies; products apart; closed-shell steps only; ±3 kJ/mol)

# C=C1[C@@H](C)[C@@]1(S)CC
→ C=C(CC)C(=S)CC: energy change -96 kJ/mol
→ C=CC(C)C(=S)CC: energy change -82 kJ/mol
→ C/C=C(/C)C(=S)CC: energy change -94 kJ/mol


# C=CC1=CCCCC(N)C1
→ C=CC(=C)CCCCC=N: energy change 61 kJ/mol
→ C1=C2CCCCC(C2)NC1: energy change -12 kJ/mol
→ C=C/C(C)=C/CCCC=N: energy change 52 kJ/mol


# C=CC/C(=N\O)B(O)O
→ C[C@@H]1C[C@@]1(N=O)B(O)O: energy change 76 kJ/mol
→ C=CCC([NH+]=O)=[B-](O)O: energy change 32 kJ/mol
→ CC1C/C(=N\O)B(O)O1: energy change -27 kJ/mol
→ C=CCO.N#CB(O)O: energy change -71 kJ/mol
→ OB(O)C1=NOCCC1: energy change -43 kJ/mol


# C=CCC(CC=C)=NO
→ C=CCC1=NOC(C)C1: energy change -61 kJ/mol
→ C=C/C=C(\CC=C)NO: energy change 40 kJ/mol


# C=CC/C(CN)=N\O
→ C[C@@H]1C[C@]1(CN)N=O: energy change 76 kJ/mol
→ CC1CC(CN)=NO1: energy change -60 kJ/mol
→ CC1C/C(=N\O)CN1: energy change -58 kJ/mol
→ O/N=C1\CCCNC1: energy change -60 kJ/mol
→ C=CC/C(=C\N)NO: energy change 53 kJ/mol
→ NCC1=NOCCC1: energy change -38 kJ/mol


# C=CC/C(=N\O)NC(C)=O
→ CC(=O)N[C@@]1(N=O)C[C@@H]1C: energy change 78 kJ/mol
→ CC1=N/C(=N/O)CC(C)O1: energy change -23 kJ/mol
→ CC1=N/C(=N/O)CCCO1: energy change 15 kJ/mol
→ C=CC.CC(=O)N=C=NO: energy change 182 kJ/mol
→ C.C=CC/C(N=C=O)=N\O: energy change 66 kJ/mol


# C=CC/C(CF)=N\O
→ C[C@@H]1C[C@]1(CF)N=O: energy change 77 kJ/mol
→ FCC1=NOCCC1: energy change -38 kJ/mol


# C=CC/C(CC)=N\O
→ CCC1=NOC(C)C1: energy change -62 kJ/mol
→ CCC1=NOCCC1: energy change -36 kJ/mol
→ C#C.C=C(CC)NO: energy change 223 kJ/mol